Calculated relative energies of isomers, kcal/mol (gas phase, electronic energies; best shapes found; ±0.7 kcal/mol)

| isomer | energy |
|---|---|
| C[C@@H]1C[C@@H]2OCN=CO[C@@]12C | 0 |
| C=NCO[C@]1(C)C(=O)C[C@H]1C | 7 |
| C=NCO[C@]1(C)[C@@H](C=O)[C@H]1C | 14 |
| C=CC/C(O)=C(/C)OCN=C | 17 |

| isomer | energy |
|---|---|
| CC1=CC(Br)=NC(=N)C1C | 0 |
| C=C1C=C(Br)N=C(N)C1C | 1 |
| C=C1C=C(Br)NC(=N)C1C | 2 |
| C/C(=C/C(=N)Br)C(C)C#N | 6 |